Lowest calculated barriers found (gas phase, no zero-point energy; reactants and products apart; closed-shell steps only)

FCC(F)Br

| product | barrier (kJ/mol) | reaction energy (kJ/mol) |
|---|---|---|
| FC(F)CBr | 240 ± 2 | -36 ± 1 |
| Br.F/C=C\F | 270 ± 2 | 100 ± 2 |
| Br.F/C=C/F | 274 ± 2 | 104 ± 2 |
| F.F/C=C/Br | 307 ± 1 | 65 ± 1 |
| C=C(F)Br.F | 309 ± 1 | 58 ± 1 |


CC/C=N/OC(=O)COC(F)(F)F

| product | barrier (kJ/mol) | reaction energy (kJ/mol) |
|---|---|---|
| CCC#N.O=C(O)COC(F)(F)F | 150 ± 4 | -148 ± 4 |
| CC/C=N/O/C(O)=C\OC(F)(F)F | 299 ± 4 | 89 ± 4 |
| CC/C=N/O.O=C=COC(F)(F)F | 327 ± 4 | 191 ± 4 |


CN/C=N/N.O=CC1OC1=O

| product | barrier (kJ/mol) | reaction energy (kJ/mol) |
|---|---|---|
| CN(/C=N/N)[C@@]1(O)O[C@@H]1C=O | 105 ± 3 | -67 ± 3 |
| CN(/C=N/N)[C@@H](O)[C@H]1OC1=O | 113 ± 3 | -76 ± 3 |


N#CC[C@@]1(O)NSC[C@H]1O

| product | barrier (kJ/mol) | reaction energy (kJ/mol) |
|---|---|---|
| N#CCC(=O)C(O)CSN | 181 ± 3 | 30 ± 3 |
| C=C=N.O=C1NSCC1O | 210 ± 3 | 122 ± 3 |
| N#CCC1=NSCC1O.O | 244 ± 3 | 31 ± 3 |
| N#C/C=C(\O)C(O)CSN | 245 ± 3 | 46 ± 3 |
| N=C1C[C@@]2(O)NSC[C@H]2O1 | 260 ± 3 | -18 ± 3 |
| N#CCC1(O)C=CSN1.O | 334 ± 3 | 54 ± 3 |


C=NOC(=O)CCC#N

| product | barrier (kJ/mol) | reaction energy (kJ/mol) |
|---|---|---|
| C#N.N#CCCC(=O)O | 226 ± 3 | -137 ± 3 |
| CN=O.N#CCC=C=O | 351 ± 3 | 208 ± 3 |


N/C=N/OC(=O)COC(F)(F)F

| product | barrier (kJ/mol) | reaction energy (kJ/mol) |
|---|---|---|
| N#CN.O=C(O)COC(F)(F)F | 171 ± 4 | -111 ± 4 |
| N=CNOC(=O)COC(F)(F)F | 214 ± 4 | 27 ± 4 |
| N/C=N/O/C(O)=C\OC(F)(F)F | 288 ± 4 | 90 ± 4 |


CSCCF

| product | barrier (kJ/mol) | reaction energy (kJ/mol) |
|---|---|---|
| C=CSC.F | 262 ± 2 | 43 ± 1 |
| CSC(C)F | 328 ± 2 | -16 ± 1 |
| C=C.CSF | 363 ± 9 | 150 ± 2 |
| [CH2-]C[S+](C)F | 363 ± 9 | 338 ± 8 |
| C.F/C=C\S | 377 ± 8 | 78 ± 1 |


CC(F)Cc1ccc(C(F)(F)F)cc1

| product | barrier (kJ/mol) | reaction energy (kJ/mol) |
|---|---|---|
| C/C=C/c1ccc(C(F)(F)F)cc1.F | 246 ± 4 | 53 ± 4 |